Calculated reactions, lowest barriers found (gas phase, no zero-point energy; relative to separate molecules; products apart, ions in contact; closed-shell steps only; from a machine-learned potential)

{
  "reactant": "CS(=O)(=O)N1C=CCC1",
  "reactions_kcal_mol": [
    {
      "product": "C=S(=O)([O-])[NH+]1C=CCC1",
      "barrier": 59.4,
      "reaction_energy": 34.7,
      "error": 0.6,
      "type": "[1,3] hydrogen shift"
    },
    {
      "product": "C=S(=O)([O-])[N+]1=CCCC1",
      "barrier": 60.3,
      "reaction_energy": 30.2,
      "error": 0.6,
      "type": "[1,5] hydrogen shift"
    },
    {
      "product": "C=S(=O)(O)N1C=CCC1",
      "barrier": 66.3,
      "reaction_energy": 49.3,
      "error": 0.6,
      "type": "[1,3] hydrogen shift"
    },
    {
      "product": "CS(=O)(=O)N1CC=CC1",
      "barrier": 84.4,
      "reaction_energy": 2.1,
      "error": 0.6
    }
  ]
}
{
  "reactant": "C1=CN(C2CO2)CC1",
  "reactions_kcal_mol": [
    {
      "product": "O=CCN1C=CCC1",
      "barrier": 36.1,
      "reaction_energy": -18.0,
      "error": 0.6
    },
    {
      "product": "[C]1CCCN1C1CO1",
      "barrier": 59.8,
      "reaction_energy": 26.1,
      "error": 0.6,
      "type": "[1,2] hydrogen shift"
    },
    {
      "product": "CC(=O)N1C=CCC1",
      "barrier": 61.2,
      "reaction_energy": -44.5,
      "error": 2.1
    },
    {
      "product": "O=CCC1C=NCC1",
      "barrier": 68.0,
      "reaction_energy": -30.0,
      "error": 0.6
    },
    {
      "product": "C=COC1C=NCC1",
      "barrier": 74.0,
      "reaction_energy": -11.5,
      "error": 2.1
    },
    {
      "product": "C1=CCN=C1.C1CO1",
      "barrier": 77.2,
      "reaction_energy": 13.7,
      "error": 0.6
    }
  ]
}
{
  "reactant": "C[C@@H]1[C@H](O)[C@@]1(F)C(C)(C)Br",
  "reactions_kcal_mol": [
    {
      "product": "CC/C(O)=C(/F)C(C)(C)Br",
      "barrier": 69.4,
      "reaction_energy": -11.4,
      "error": 0.7
    }
  ]
}
{
  "reactant": "N#C[CH-]C(F)F",
  "reactions_kcal_mol": [
    {
      "product": "N#C/C=C/F.[F-]",
      "barrier": 14.4,
      "reaction_energy": 6.4,
      "error": 0.4,
      "type": "dissociation"
    },
    {
      "product": "F.N#C/[C-]=C/F",
      "barrier": 22.3,
      "reaction_energy": 2.5,
      "error": 0.4,
      "type": "loss of hydrogen fluoride"
    },
    {
      "product": "N#CC[C-](F)F",
      "barrier": 72.0,
      "reaction_energy": 27.9,
      "error": 0.5,
      "type": "[1,2] hydrogen shift"
    },
    {
      "product": "N=[C-]C=C(F)F",
      "barrier": 82.6,
      "reaction_energy": 62.0,
      "error": 0.4,
      "type": "[1,4] hydrogen shift"
    },
    {
      "product": "[NH-]C#CC(F)F",
      "barrier": 97.4,
      "reaction_energy": 32.5,
      "error": 0.7
    }
  ]
}
{
  "reactant": "C=C1OCCC1C=O",
  "reactions_kcal_mol": [
    {
      "product": "CC1=C(C=O)CCO1",
      "barrier": 67.4,
      "reaction_energy": -9.3,
      "error": 0.4
    },
    {
      "product": "C=COC(=C)/C=C\\O",
      "barrier": 69.9,
      "reaction_energy": 19.8,
      "error": 0.3
    },
    {
      "product": "C=C1OCC/C1=C\\O",
      "barrier": 70.3,
      "reaction_energy": 6.4,
      "error": 0.3,
      "type": "[1,3] hydrogen shift"
    },
    {
      "product": "C=C1OCC/C1=C/O",
      "barrier": 70.8,
      "reaction_energy": 5.1,
      "error": 0.3,
      "type": "[1,3] hydrogen shift"
    },
    {
      "product": "C#COCC/C=C/O",
      "barrier": 74.4,
      "reaction_energy": 51.9,
      "error": 0.4
    },
    {
      "product": "C1=COCC1.C=C=O",
      "barrier": 77.0,
      "reaction_energy": 26.2,
      "error": 0.3,
      "type": "loss of ketene"
    }
  ]
}
{
  "reactant": "C[C@@H]1COC(Br)=C[C@@H]1Cl",
  "reactions_kcal_mol": [
    {
      "product": "C[C@H]1C=C[C@](Cl)(Br)OC1",
      "barrier": 39.1,
      "reaction_energy": 3.1,
      "error": 0.6,
      "type": "[1,3] shift of a group"
    },
    {
      "product": "C=CC.O=C(Br)/C=C/Cl",
      "barrier": 48.1,
      "reaction_energy": 21.6,
      "error": 0.6,
      "type": "retro-[4+2] cycloaddition"
    },
    {
      "product": "C=CC.O=C(Br)/C=C\\Cl",
      "barrier": 55.8,
      "reaction_energy": 24.2,
      "error": 0.6,
      "type": "retro-[4+2] cycloaddition"
    },
    {
      "product": "C=C(C)C(Cl)CC(=O)Br",
      "barrier": 66.6,
      "reaction_energy": -5.4,
      "error": 0.6
    },
    {
      "product": "C=C(C)C(Cl)/C=C(\\O)Br",
      "barrier": 74.7,
      "reaction_energy": 13.1,
      "error": 0.6
    }
  ]
}
{
  "reactant": "C=C(F)C(C)C(O)=S",
  "reactions_kcal_mol": [
    {
      "product": "C=C(F)C(C)C(=O)S",
      "barrier": 29.1,
      "reaction_energy": -2.6,
      "error": 0.6,
      "type": "[1,3] hydrogen shift"
    },
    {
      "product": "C/C=C(\\C)F.O=C=S",
      "barrier": 35.1,
      "reaction_energy": -11.8,
      "error": 0.6
    },
    {
      "product": "C/C=C(/C)F.O=C=S",
      "barrier": 35.2,
      "reaction_energy": -13.0,
      "error": 0.6
    }
  ]
}
{
  "reactant": "COC(=O)C1=C(C)COC1",
  "reactions_kcal_mol": [
    {
      "product": "C=C1COC/C1=C(/O)OC",
      "barrier": 43.2,
      "reaction_energy": 29.5,
      "error": 0.4,
      "type": "[1,5] hydrogen shift"
    },
    {
      "product": "C=C(C(=O)OC)C(C)C=O",
      "barrier": 64.4,
      "reaction_energy": 1.4,
      "error": 0.4
    }
  ]
}
{
  "reactant": "C=CC([O-])(C=C)OC",
  "reactions_kcal_mol": [
    {
      "product": "[CH-]=CC(O)(C=C)OC",
      "barrier": 25.1,
      "reaction_energy": 23.8,
      "error": 0.3,
      "type": "[1,4] hydrogen shift"
    },
    {
      "product": "C=C[C-](O)C=C.C=O",
      "barrier": 30.1,
      "reaction_energy": 10.5,
      "error": 0.3,
      "type": "loss of formaldehyde"
    },
    {
      "product": "COC1CCC=C1[O-]",
      "barrier": 35.3,
      "reaction_energy": -22.8,
      "error": 0.3
    },
    {
      "product": "C=[C-]C(O)(C=C)OC",
      "barrier": 42.5,
      "reaction_energy": 29.2,
      "error": 0.3,
      "type": "[1,3] hydrogen shift"
    }
  ]
}
{
  "reactant": "C=C(F)CCN",
  "reactions_kcal_mol": [
    {
      "product": "C=C(C)F.C=N",
      "barrier": 50.8,
      "reaction_energy": 21.3,
      "error": 0.5
    },
    {
      "product": "C=C1CCN1.F",
      "barrier": 60.2,
      "reaction_energy": 20.1,
      "error": 0.5,
      "type": "loss of hydrogen fluoride"
    },
    {
      "product": "C=CC(=C)F.N",
      "barrier": 63.0,
      "reaction_energy": 12.9,
      "error": 0.4,
      "type": "loss of ammonia"
    },
    {
      "product": "CC1(F)CCN1",
      "barrier": 72.0,
      "reaction_energy": -0.4,
      "error": 0.5
    },
    {
      "product": "C#CCCN.F",
      "barrier": 73.4,
      "reaction_energy": 27.3,
      "error": 0.4,
      "type": "loss of hydrogen fluoride"
    },
    {
      "product": "C=C(F)CC=N.[H][H]",
      "barrier": 108.3,
      "reaction_energy": 31.3,
      "error": 0.4,
      "type": "loss of hydrogen"
    }
  ]
}
{
  "reactant": "COCC(C)S.S=C(Cl)ON1OS1",
  "reactions_kcal_mol": [
    {
      "product": "COC[C@@H](C)S[C@](S)(Cl)ON1OS1",
      "barrier": 32.5,
      "reaction_energy": -8.5,
      "error": 0.9,
      "type": "addition"
    }
  ]
}
{
  "reactant": "N#C[CH-]CF",
  "reactions_kcal_mol": [
    {
      "product": "N#CC[CH-]F",
      "barrier": 66.2,
      "reaction_energy": 33.1,
      "error": 0.4,
      "type": "[1,2] hydrogen shift"
    },
    {
      "product": "FCC1[C-]=N1",
      "barrier": 69.0,
      "reaction_energy": 47.8,
      "error": 0.4,
      "type": "ring closure (ring of 3)"
    },
    {
      "product": "N=[C-]/C=C\\F",
      "barrier": 87.3,
      "reaction_energy": 51.8,
      "error": 0.4,
      "type": "[1,4] hydrogen shift"
    },
    {
      "product": "[NH-]C#CCF",
      "barrier": 99.1,
      "reaction_energy": 34.1,
      "error": 0.7
    }
  ]
}